Calculated reaction path (gas phase, no zero-point energy; ±0.6 kcal/mol)

CS(=O)C1C=CCC1.[Cl-] → CS[O-].ClC1C=CCC1

Start (Å)
C -0.694 2.180 0.700
C 0.534 1.691 0.532
C 0.520 0.215 0.280
C -0.970 -0.124 0.100
C -1.747 1.110 0.606
S 1.522 -0.187 -1.179
C 1.287 -1.958 -1.101
O 0.801 0.295 -2.397
H -0.918 3.216 0.923
H 1.449 2.262 0.594
H 0.982 -0.371 1.090
H -1.175 -0.271 -0.962
H -1.213 -1.033 0.644
H -2.189 0.927 1.590
H -2.561 1.390 -0.065
H 0.240 -2.165 -1.319
H 1.922 -2.397 -1.869
H 1.544 -2.311 -0.096
Cl 1.288 -2.420 2.352

Saddle point (Å), 42.9 kcal/mol above the start
C -0.776 1.230 1.757
C 0.567 0.874 1.452
C 0.591 -0.162 0.542
C -0.800 -0.659 0.284
C -1.654 0.526 0.750
S 0.884 0.535 -1.967
C 1.890 -0.945 -2.197
O -0.459 0.180 -2.631
H -1.037 2.226 2.081
H 1.431 1.341 1.897
H 1.465 -0.767 0.340
H -0.978 -0.896 -0.768
H -0.994 -1.541 0.902
H -2.624 0.250 1.153
H -1.795 1.199 -0.101
H 1.402 -1.795 -1.711
H 2.002 -1.156 -3.261
H 2.872 -0.777 -1.746
Cl -1.361 0.388 3.647

Product (Å), +36.2 kcal/mol from the start
C -0.849 1.120 2.070
C 0.551 0.660 1.863
C 0.606 -0.280 0.913
C -0.739 -0.611 0.346
C -1.610 0.535 0.881
S 0.794 0.599 -2.518
C 1.876 -0.846 -2.622
O -0.653 -0.013 -2.656
H -0.972 2.192 2.190
H 1.385 1.055 2.426
H 1.515 -0.763 0.582
H -0.747 -0.616 -0.753
H -1.071 -1.590 0.708
H -2.627 0.252 1.138
H -1.649 1.304 0.106
H 1.661 -1.553 -1.812
H 1.736 -1.359 -3.577
H 2.912 -0.503 -2.539
Cl -1.494 0.471 3.677

Changing bonds at start, saddle and product (Å; atoms numbered as listed): C3–S6 1.82, 2.62, 3.55; C1–Cl19 5.27, 2.15, 1.85